Computed reactions and their energies (electronic energies, gas phase; relative to separate molecules; ±4 kJ/mol)

C#CC(S)N=N.C/C(F)=C/CF

| product | reaction energy (kJ/mol) |
|---|---|
| C#C/C(S)=N\NC(C)(F)CCF | -165 |
| C#C/C(S)=N/N[C@H](CF)[C@H](C)F | -142 |
| C[C@](F)(/C=C\F)/C=C/[C@H](S)N=N | -159 |